Computed reactions, easiest found (gas phase, electronic energies; relative to separate molecules; closed-shell steps only)

Reactions of CN(C)C.COC(=O)OCNC(C)=O

| product | reaction energy (kJ/mol) | barrier (kJ/mol) | kind |
|---|---|---|---|
| COC(O)(CN(C)C)OCNC(C)=O | 34 ± 4 | 366 ± 4 | addition |


Reactions of C=C1N[C@H](C)[C@]1(C)N=O

| product | reaction energy (kJ/mol) | barrier (kJ/mol) | kind |
|---|---|---|---|
| C=C(/N=C/C)/C(C)=N\O | -94 ± 3 | 112 ± 3 |  |
| C=CNC(=C)/C(C)=N/O | -103 ± 3 | 176 ± 3 |  |
| C=C=NC(C)/C(C)=N\O | -63 ± 3 | 187 ± 3 |  |
| C#CNC(C)/C(C)=N/O | -1 ± 3 | 209 ± 3 |  |
| C=C1[N-][C@H](C)[C@]1(C)[NH+]=O | 113 ± 9 | 220 ± 9 | [1,4] hydrogen shift |
| C=C=[NH+]C(C)/C(C)=N/[O-] | 184 ± 9 | 223 ± 9 | ring opening |